Addition, calculated reaction energy (electronic energies, gas phase; relative to separate molecules; closed-shell steps only; machine-learned potential, ±0.8 kcal/mol)

(reaction energy; kcal/mol)
- CSCN=C=O.Nc1ccccc1 → CS/C=N\C(=O)C1C=CC(N)=CC1: 18
- C=CCCN=C=O.CS → CSCCCCN=C=O: -23
- C=CC=C.COCCN=C=O → C=CC(=C)C(=O)NCCOC: -18
- C/C(Br)=C1\NP1.C=C1CCC1=S → C=C(Br)[C@]1([C@@]2(C)CCC2=S)NP1: -32
- C[Si](C)(C)CN=C=O.O → C[Si](C)(C)CNC(=O)O: -23
- O=C=NCO.P → OC/N=C(/O)P: -4
- C=P.CP(C)CN=C=O → C=PO/C=N/CP(C)C: -13
- C=NCCO.NN=C=C(N)O → CN(CCO)/C(=N\N)C(N)=O: -69
- C=C1CC1S.NSOC(=O)O → NSOC(O)(O)CC1=CC1S: 11
- C=C/N=C(/C)F.N=C=NC=O → C/C(F)=N/CCC(=N)N=C=O: -39